Computed reactions and their energies (gas phase, no zero-point energy; relative to separate molecules; products in contact; machine-learned potential)

Start: C=C(N)[SiH2]Br.CC(C)(N)N=S

| product | reaction energy (kJ/mol) | kind |
|---|---|---|
| CC(C)(N)NSCC(=N)[SiH2]Br | -140 ± 3 | addition |
| CC(=[NH2+])[SiH2]NC(C)(C)N=S.[Br-] | -6 ± 9 |  |